Calculated relative energies of isomers, kcal/mol (gas phase, no zero-point energy; best shapes found)

isomer,energy
C/N=C(\C)C(C)(C)F,0.0
C=C(CN)C(C)(C)F,3.7 ± 0.6
C/N=C(/C)C(C)(C)F,4.5 ± 0.6
CC(C)(F)C1(C)CN1,9.4 ± 0.6
CC(C)(F)C1(C)[CH-][NH2+]1,61.0 ± 0.6

isomer,energy
COP(C)(=O)OCC(C)C,0.0
COP1(C)(O)OCC1(C)C,35.3 ± 0.7
C=P(O)(OC)OCC(C)C,42.9 ± 0.7
CC(C)COP1(C)(O)CO1,48.0 ± 0.7

isomer,energy
CB(C)C[SiH3],0.0
CBC[SiH2]C,1.2 ± 0.4
C[SiH2]B(C)C,10.5 ± 0.3

isomer,energy
C=C1CNOC1=O,0.0
CC12CN1OC2=O,18.5 ± 0.5
C=C1CN2OC12O,39.7 ± 0.5